Computed reactions, easiest found (gas phase, no zero-point energy; relative to separate molecules; machine-learned potential)

C1=CCC=C1.CSCC=C=O
→ CSC[C@H]1C(=O)[C@H]2CC=C[C@@H]12: barrier 11 ± 1 kcal/mol, ΔE -26 ± 1 kcal/mol
→ CSC[C@H]1C(=O)[C@@H]2CC=C[C@@H]21: barrier 17 ± 1 kcal/mol, ΔE -25 ± 1 kcal/mol
→ CSCC#COC1CC=CC1: barrier 47 ± 1 kcal/mol, ΔE +17 ± 1 kcal/mol
→ C=CC(=O)[C@H]1C=CC[C@H]1SC: barrier 55 ± 2 kcal/mol, ΔE -23 ± 1 kcal/mol


C#CCC(C)=C=O.C1=CCC=C1
→ CC(=C=O)CC1=C[C@H]2C=C[C@@H]1C2: barrier 22 ± 1 kcal/mol, ΔE -34 ± 1 kcal/mol
→ C#CC[C@]1(C)C(=O)[C@@H]2C=C[C@H]1C2: barrier 26 ± 1 kcal/mol, ΔE -36 ± 1 kcal/mol
→ C#CCC(C)C(=O)C1C=CC=C1: barrier 29 ± 1 kcal/mol, ΔE -31 ± 1 kcal/mol
→ C=C(CC(C)=C=O)C1C=CC=C1: barrier 34 ± 1 kcal/mol, ΔE -38 ± 1 kcal/mol
→ C#CC[C@H](C)C(=O)[C@H]1C=C=CC1: barrier 86 ± 1 kcal/mol, ΔE +35 ± 2 kcal/mol